Calculated barriers (gas phase, no zero-point energy; relative to separate molecules; closed-shell steps only; from a machine-learned potential)

reaction, barrier (kJ/mol)
CC(=O)C1C=C1.O=c1[nH][nH]nc1Cl -> C.O=C(Oc1n[nH]nc1Cl)C1C=C1 | 261 ± 4
N[C@H]1C[C@@H]([SiH3])SC(Br)=N1 -> C=C[SiH3].N/C=N/C(=S)Br | 183 ± 3
N[C@H]1C[C@@H]([SiH3])SC(Br)=N1 -> N=CCC([SiH3])SC(=N)Br | 253 ± 3
N[C@H]1C[C@@H]([SiH3])SC(Br)=N1 -> N[C@H]1C[C@H]2[SiH2]N1[C@@H](Br)S2 | 270 ± 3
N[C@H]1C[C@@H]([SiH3])SC(Br)=N1 -> NC(/C=C/[SiH3])NC(=S)Br | 325 ± 3
N[C@H]1C[C@@H]([SiH3])SC(Br)=N1 -> NC(/C=C/[SiH3])/N=C(\S)Br | 331 ± 9
CCCC(Cl)(C#N)CC(=O)Cl -> CCCC(Cl)(C#N)C=C=O.Cl | 219 ± 3
CCCC(Cl)(C#N)CC(=O)Cl -> CCC/C(C#N)=C/C(=O)Cl.Cl | 244 ± 3
CCCC(Cl)(C#N)CC(=O)Cl -> CC/C=C(\C#N)CC(=O)Cl.Cl | 246 ± 3
CCCC(Cl)(C#N)CC(=O)Cl -> CCC(C#N)(CCl)CC(=O)Cl | 323 ± 3
CCCC(Cl)(C#N)CC(=O)Cl -> CCCC(Cl)(C#N)/C=C(\O)Cl | 324 ± 3
CCCC(Cl)(C#N)CC(=O)Cl -> C[C@H]1C[C@@](Cl)(CC(=O)Cl)[C]N1 | 365 ± 3
CCCC(Cl)(C#N)CC(=O)Cl -> CCC/C(Cl)=C\C(=O)Cl.[C-]#[NH+] | 380 ± 3
CCCC(Cl)(C#N)CC(=O)Cl -> CCC[C@]1(Cl)C(=N)[C@H]1C(=O)Cl | 387 ± 9
CCCC(Cl)(C#N)CC(=O)Cl -> CCC[C@]1(Cl)C(=N)[C@@H]1C(=O)Cl | 393 ± 9
CCCC(Cl)(C#N)CC(=O)Cl -> CC/C=C(/Cl)CC(=O)Cl.[C-]#[NH+] | 413 ± 3
CCCC(O)(Cl)PC -> CCCC(=O)PC.Cl | 135 ± 2
CCCC(O)(Cl)PC -> CCC/C(O)=P\C.Cl | 143 ± 3
CCCC(O)(Cl)PC -> CC/C=C(\O)PC.Cl | 153 ± 2
CCCC(O)(Cl)PC -> CCC/C(Cl)=P\C.O | 256 ± 2
CCCC(O)(Cl)PC -> CCC(O)(CCl)PC | 295 ± 2
CCCC(O)(Cl)PC -> CCC.CPC(=O)Cl | 365 ± 2